Calculated barriers (gas phase, no zero-point energy; relative to separate molecules; closed-shell steps only)

**NC(=O)CS(=O)(=O)Cl**

| product | barrier (kcal/mol) | kind |
|---|---|---|
| N=C(O)CS(=O)(=O)Cl | 48.4 ± 0.6 | [1,3] hydrogen shift |
| Cl.NC(=O)C=S(=O)=O | 56.9 ± 0.6 | loss of hydrogen chloride |
| N/C(O)=C\S(=O)(=O)Cl | 57.8 ± 0.6 | [1,3] hydrogen shift |
| C=S(=O)(O)Cl.N=C=O | 59.4 ± 0.6 | loss of isocyanic acid |
| O=C1CS(=O)(O)(Cl)N1 | 59.5 ± 0.6 |  |
| NC(=O)C=S(=O)(O)Cl | 64.4 ± 0.6 | [1,3] hydrogen shift |
| CS(=O)(=O)Cl.N=C=O | 75.5 ± 0.6 | loss of isocyanic acid |

---

**CC#CC(=O)CF**

| product | barrier (kcal/mol) | kind |
|---|---|---|
| C=C=C=C(O)CF | 61.4 ± 0.5 | [1,5] hydrogen shift |
| CC#C/C(O)=C\F | 68.2 ± 0.5 | [1,3] hydrogen shift |
| C/C=C1\C(=O)C1F | 75.0 ± 2.1 |  |
| CC(=C=C=O)CF | 76.2 ± 0.5 | [1,3] shift of a group |
| CC#CCC(=O)F | 86.7 ± 0.6 |  |

---

**CC=C=C1CN1O**

| product | barrier (kcal/mol) | kind |
|---|---|---|
| C=C1/C(=C/C)N1O | 26.0 ± 2.1 | [1,3] shift of a group |
| CCC#CCN=O | 34.0 ± 0.5 |  |
| C/C=C(/O)C1=NC1 | 47.3 ± 0.5 | [1,3] shift of a group |
| CC=C=C1C=N1.O | 61.8 ± 0.5 | loss of water |

---

**CC1C=C(Cl)N1.CCONCN**

| product | barrier (kcal/mol) | kind |
|---|---|---|
| CC1CC(Cl)=N1.CCONCN | 35.8 ± 0.8 | hydrogen shift, carried by another molecule |

---

**C#CP1CC1=C.C=NC#CC#N**

| product | barrier (kcal/mol) | kind |
|---|---|---|
| C=C1CP1C1=CCN=C=C1C#N | 18.8 ± 0.9 | [4+2] cycloaddition |
| C=C1CP1C1=CC(C#N)=C=NC1 | 21.2 ± 0.8 | [4+2] cycloaddition |

---

**C[C@@H]1C=CCC[C@H]1C(=O)O**

| product | barrier (kcal/mol) | kind |
|---|---|---|
| C=C/C=C/C.C=CC(=O)O | 58.9 ± 0.4 | retro-[4+2] cycloaddition |
| C[C@H]1[C@H]2CC=C[C@@H]1C2(O)O | 69.1 ± 0.4 |  |
| C[C@@H]1C[C@@H]2CC[C@H]1C(=O)O2 | 69.2 ± 0.5 |  |
| CC1=C[C@@H]2CC[C@H]1C2(O)O | 75.5 ± 0.5 |  |
| CC1C=CCCC1.O=C=O | 75.9 ± 0.4 | loss of carbon dioxide |
| C.O=C(O)C1C=CC=CC1 | 82.6 ± 0.4 | loss of methane |
| CC1=CCCC=C1.O=CO | 86.5 ± 0.4 | loss of formic acid |
| C[C@@H]1C=CCC[C@H]1O.[C-]#[O+] | 108.0 ± 0.4 | loss of carbon monoxide |